Calculated relative energies of isomers, kcal/mol (gas phase, electronic energies; best shapes found)

| isomer | energy |
|---|---|
| C#C/C=C\C=C | 0.0 |
| C#C/C=C/C=C | 0.2 ± 0.2 |
| C#C[C@@H]1[C@H]2C[C@@H]12 | 30.1 ± 0.2 |
| C=C=CC1C=C1 | 36.7 ± 0.2 |

| isomer | energy |
|---|---|
| C=CCC1C=C(C(C)=O)C1 | 0.0 |
| C=CC[C@H]1[C@@H]2[C@@H](C(C)=O)[C@H]12 | 18.2 ± 0.4 |
| C=CCC1C=C1/C=C(/C)O | 27.6 ± 0.4 |
| C=CC[C@@H]1[C@H]2/C(=C(/C)O)[C@@H]12 | 37.4 ± 0.4 |

| isomer | energy |
|---|---|
| N[Si]1(N)C=C=NCC1S | 0.0 |
| N=[Si](N)C=C=NCCS | 22.5 ± 0.6 |
| C=C=NCC(S)[Si](=N)N | 29.7 ± 0.6 |

| isomer | energy |
|---|---|
| C/N=C(\Br)C=C=S | 0.0 |
| C=NC(=C=S)CBr | 10.9 ± 0.5 |
| C/N=C1\S\C1=C/Br | 15.4 ± 0.5 |
| C/N=C1/C(=S)C1Br | 36.9 ± 0.5 |

| isomer | energy |
|---|---|
| CCC(C)(N)C(C)=S | 0.0 |
| C=C(S)C(C)(N)CC | 5.0 ± 0.6 |
| CC[C@@]1(C)N[C@]1(C)S | 12.8 ± 0.6 |

| isomer | energy |
|---|---|
| COC/C=C/C=C/C1CC1 | 0.0 |
| C/C=C\[C@@H]1[C@@H]2[C@@H](COC)[C@H]12 | 22.2 ± 0.4 |
| C=CC[C@@H]1[C@@H]2[C@@H](COC)[C@H]12 | 26.4 ± 0.4 |
| COC[C@H]1[C@@H]2[C@H](C3CC3)[C@H]12 | 30.0 ± 0.4 |

| isomer | energy |
|---|---|
| C[C@@](F)(P)/N=C(\S)[C@@H](O)F | 0.0 |
| CC(F)(P)N(O)/C(S)=C\F | 55.3 ± 0.7 |
| CC(F)(P)[NH+](O)/C([S-])=C\F | 67.4 ± 0.7 |

| isomer | energy |
|---|---|
| C=C/C=C\C[SiH](C)F | 0.0 |
| C=CC(C=C)[SiH](C)F | 6.1 ± 0.6 |
| C=C=C[C@@H](C)[Si@@H](C)F | 15.5 ± 0.6 |

| isomer | energy |
|---|---|
| O=C1/C(=C/O)COC1O | 0.0 |
| O=C=CCOC(O)C=O | 16.6 ± 0.4 |
| OC1=C=CO[C@@H](O)[C@H]1O | 43.2 ± 0.4 |
| O=CC(O)OCC#CO | 47.1 ± 0.4 |

| isomer | energy |
|---|---|
| CSC(C)NCC(=O)O | 0.0 |
| COC(=O)CNC(C)S | 9.5 ± 0.6 |
| CO[C@@]1(O)CN[C@@H](C)S1 | 17.2 ± 0.6 |
| COC(C)NCC(O)=S | 22.8 ± 0.7 |
| C=CSC(O)(CN)OC | 37.1 ± 0.6 |
| CO/C(O)=C\NC(C)S | 37.2 ± 0.6 |